Calculated reactions (electronic energies, gas phase; closed-shell steps only; from a machine-learned potential)

# N#CC1CCCN1N

| product | barrier (eV) | kind |
|---|---|---|
| N=C=CCCCN=N | 2.17 ± 0.02 |  |
| N.N#CC1=NCCC1 | 2.69 ± 0.02 | loss of ammonia |
| N=C=CCC/C=N/N | 3.13 ± 0.02 |  |
| N.N#CC1CCC=N1 | 3.33 ± 0.02 | loss of ammonia |
| C1CC2[NH2+]N2C1.[C-]#N | 3.39 ± 0.02 | loss of cyanide |
| CCCC(C#N)N=N | 5.12 ± 0.09 |  |

* * *

# CC1=C(N)C[C@@H](F)[C@H](C)N1O

| product | barrier (eV) | kind |
|---|---|---|
| CC1=N[C@@H](C)[C@H](F)C[C@]1(N)O | 1.37 ± 0.03 | [1,3] shift of a group |
| CC1=N[C@@H](C)[C@H](F)C=C1N.O | 1.53 ± 0.04 | loss of water |
| CC1=CCC(N)=C(C)N1O.F | 2.98 ± 0.03 | loss of hydrogen fluoride |
| CC1=[N+]([O-])[C@@H](C)[C@H](F)C[C@H]1N | 3.02 ± 0.03 | [1,4] hydrogen shift |
| CC1=C(N)CC(F)C(C)[NH+]1[O-] | 3.17 ± 0.03 |  |
| C[C@H]1C(=N)C[C@@H](F)[C@H](C)N1O | 3.28 ± 0.03 |  |

* * *

# COC(N)C(C)(C)ON

| product | barrier (eV) | kind |
|---|---|---|
| CC(C)(C=N)ON.CO | 2.30 ± 0.03 | loss of methanol |
| C=C(C)C(N)OC.NO | 2.76 ± 0.03 |  |
| CC(C)(C=O)ON.CN | 3.25 ± 0.03 | loss of methylamine |
| C.CC(C)(ON)C(N)=O | 3.94 ± 0.09 | loss of methane |